Lowest calculated barriers found (gas phase, no zero-point energy; relative to separate molecules; ±3 kJ/mol)

# O/C=C\Cl.c1c[nH]cn1

| product | barrier (kJ/mol) | reaction energy (kJ/mol) |
|---|---|---|
| O=CC(Cl)C1NC=CN1 | 107 | +16 |
| O[C@@H]1[C@H](Cl)[C@H]2N=C[C@@H]1N2 | 130 | -9 |
| O[C@@H]1[C@H](Cl)[C@@H]2N=C[C@H]1N2 | 143 | +7 |
| O=C[C@@H](Cl)[C@H]1CNC=N1 | 156 | -38 |
| Cl/C=C\OC1CNC=N1 | 207 | +25 |
| OC[C@@H](Cl)[C@H]1C=NC=N1 | 242 | -21 |

# N#C/C=C\O.c1c[nH]cn1

| product | barrier (kJ/mol) | reaction energy (kJ/mol) |
|---|---|---|
| N#C/C=C\OC1CN=CN1 | 133 | +14 |

# O/C=C\C1CC1.c1c[nH]cn1

| product | barrier (kJ/mol) | reaction energy (kJ/mol) |
|---|---|---|
| O=C[C@@H](C1CC1)[C@H]1CNC=N1 | 160 | -39 |

# O=C/C=C\O.c1c[nH]cn1

| product | barrier (kJ/mol) | reaction energy (kJ/mol) |
|---|---|---|
| O=CC(C=O)C1CN=CN1 | 114 | -28 |
| O=CC(C=O)C1CNC=N1 | 118 | -29 |
| O=CC[C@@H](O)[C@@H]1C=NC=N1 | 193 | -32 |
| O=CC[C@@H](O)[C@H]1C=NC=N1 | 201 | -24 |
| O=C/C=C(\O)C1N=CCN1 | 231 | -31 |

# O/C=C/c1ccccc1.c1c[nH]cn1

| product | barrier (kJ/mol) | reaction energy (kJ/mol) |
|---|---|---|
| O=C[C@@H](c1ccccc1)[C@H]1CN=CN1 | 163 | -40 |
| O[C@@H]1C=C2C=CC=C[C@@H]2[C@@H]2NC=N[C@@H]21 | 173 | +15 |

# C=CC/C=C\O.c1c[nH]cn1

| product | barrier (kJ/mol) | reaction energy (kJ/mol) |
|---|---|---|
| O/C=C\C[C@@H]1C[C@@H]2C=N[C@H]1N2 | 125 | -23 |
| C=CC[C@@H]1[C@H](O)[C@@H]2C=N[C@H]1N2 | 138 | -8 |
| C=CC[C@@H](C=O)[C@H]1CN=CN1 | 163 | -42 |
| C=C/C=C\[C@@H](O)[C@@H]1CNC=N1 | 193 | -25 |